Substitution at oxygen, calculated barrier and reaction energy (gas phase, no zero-point energy; reactants and products apart; machine-learned potential, ±0.8 kcal/mol)

(barrier, reaction energy; kcal/mol)
C=[O+][O-].CSC(=O)CC1CO1>>C=O.CS(=O)C(=O)CC1CO1  7.8  -67.0
C=[O+][O-].CSC(=O)C[Si](C)(C)C>>C=O.CS(=O)C(=O)C[Si](C)(C)C  8.1  -69.0
C=[N+](C)[O-].CSC(=O)CP(C)C>>C=NC.CSC(=O)CP(C)(C)=O  36.0  -65.9
C#[N+][O-].CSC(=O)CC(F)F>>C#N.CS(=O)C(=O)CC(F)F  48.1  -24.2
C#[N+][O-].CSC(=O)CC(F)(F)F>>C#N.CS(=O)C(=O)CC(F)(F)F  48.2  -24.7
C=[N+](C)[O-].CSC(=O)CN>>C=NC.CS(=O)C(=O)CN  48.5  -5.8
C#[N+][O-].CSC(=O)Cc1ccncc1>>C#N.CS(=O)C(=O)Cc1ccncc1  49.2  -24.5
C#[N+][O-].CSC(=O)C[Si](C)(C)C>>C#N.CS(=O)C(=O)C[Si](C)(C)C  49.2  -27.5
C=[N+](C)[O-].COCC(=O)SC>>C=NC.COCC(=O)S(C)=O  49.3  -4.6
C#[N+][O-].C=CCC(=O)SC>>C#N.C=CCC(=O)S(C)=O  49.8  -25.2
C#[N+][O-].CSC(=O)CP(C)C>>C#N.CP(C)CC(=O)S(C)=O  50.4  -25.9
C#[N+][O-].CSC(=O)CCc1ccccc1>>C#N.CS(=O)C(=O)CCc1ccccc1  50.5  -26.3